Calculated barriers (gas phase, electronic energies; relative to separate molecules; closed-shell steps only)

product, barrier (kcal/mol)

**O=C=C=C1C[C@@H]2C[C@H]2NO1**
C=CCC=N.O=C=C=C=O	3.8 ± 0.7

**CP(C)c1ccno1**
CP(C)C(=O)C1C=N1	57.4 ± 2.1  ([1,3] shift of a group)
CP(C)C(=O)C=C=N	60.4 ± 0.6
CP1CC12C=CNO2	85.8 ± 0.6

**C=C1C2=C(Br)[C@@H](Cl)[C@@H](Cl)N12**
ClCC1=C2C(Br)=CC(Cl)N12	48.7 ± 0.7  ([1,5] shift of a group)
C=C1[C-]2C(Br)=C(Cl)C(Cl)[NH+]12	61.6 ± 0.7  (hydrogen shift)

**CC/C=N/OCC(=N)CC**
C/C=C1\CONC(CC)N1	55.7 ± 0.7
C/C=C/NOCC(=N)CC	71.2 ± 0.7  ([1,3] hydrogen shift)
CC/C=N/O/C=C(/N)CC	86.0 ± 0.7  ([1,3] hydrogen shift)

**c1c(C2CC2)noc1C1CC1**
C/C=C/c1cc(C2CC2)no1	63.0 ± 2.2
C=CCc1cc(C2CC2)no1	63.9 ± 2.2
C=CCc1cc(C2CC2)on1	64.2 ± 2.1
C=C(C)c1cc(C2CC2)no1	72.8 ± 2.2
C=C/C=C1\CC(C2CC2)=NO1	79.3 ± 0.8

**N=C(O)C=O.O=C=C=CN1NO1**
O=C=C1OC=C(O)NC1N1NO1	32.0 ± 2.2  ([4+2] cycloaddition)
N=C(O)C(O)N1ON1C=C=C=O	39.6 ± 0.9  (addition)

**Sc1cc(CCl)on1**
S=c1cc(CCl)o[nH]1	40.3 ± 0.6  ([1,3] hydrogen shift)
[O-]/C(=C\C1=N[SH+]1)CCl	42.1 ± 0.6  ([1,5] shift of a group)
O=C(CCl)C1N=C1S	53.5 ± 2.1  ([1,3] shift of a group)
SC1=C/C(=C\Cl)[OH+][N-]1	96.2 ± 0.7  ([1,3] hydrogen shift)
SC1=C/C(=C\Cl)ON1	96.4 ± 0.6  ([1,5] hydrogen shift)

**COCSC(=C=C=O)N=C=O**
COCSC1=NC(=O)C1=C=O	18.1 ± 0.8  (ring closure (ring of 4))
COC=S.O=C=NC#CC=O	48.1 ± 0.8
COC=S.O=C=C=C=NC=O	48.5 ± 0.8
COCOC#CC(=S)N=C=O	50.1 ± 0.8  ([1,5] shift of a group)
C=O.CC(=C=O)C(=S)N=C=O	73.7 ± 0.8  (loss of formaldehyde)

**NCC#CCC(N)CO**
C=C=CCN.N=CCO	56.4 ± 0.6
NCC#CCC([NH3+])[CH-]O	72.8 ± 0.6  ([1,3] hydrogen shift)
C=C(N)CC#CCN.O	79.0 ± 0.6  (loss of water)
NCC1=CCC(N)CO1	79.4 ± 0.7
C#CCC(N)CO.C=N	80.0 ± 0.6

**C=C(C)C/C(C=N)=N/C**
C=N/C(=C\N)CC(=C)C	34.8 ± 0.6  ([1,5] hydrogen shift)
C=C1C/C(=N/C)C(N)C1	42.5 ± 0.6
C=NC1(CC(=C)C)CN1	64.8 ± 0.6

**C[C@@H]1[C@@H](CN)S[SiH2]N1C**
C[C@@H]1[C@H](S)CN[SiH2]N1C	22.1 ± 0.6
CC(/C=C/N)N(C)[SiH2]S	66.3 ± 0.6
C=C1S[SiH2]N(C)C1C.N	69.0 ± 0.6  (loss of ammonia)
C/C(=C\CN)N(C)[SiH2]S	69.3 ± 0.7
CC1[C-](C[NH3+])S[SiH2]N1C	72.8 ± 0.6  ([1,3] hydrogen shift)
C=CC(CN)S[SiH2]NC	73.5 ± 0.6
C=N[C@H](C)[C@@H](CN)S[SiH3]	75.3 ± 0.6

**C=C=C=C(C)S.CP1COC1O**
C=C=C[C@@](C)(S)O[C@@H]1OCP1C	45.8 ± 0.8  (addition)
CC(S)=C=C1CCP(C)C(O)O1	69.4 ± 2.2